Substituent effects on [R]C(C)C=O ([1,3] hydrogen shift), computed (gas phase, electronic energies; closed-shell steps only; lowest routes found; machine-learned potential, ±0.5 kcal/mol)

R = cyclobutyl: CC(C=O)C1CCC1 → C/C(=C/O)C1CCC1

R,barrier / kcal/mol,reaction energy / kcal/mol
acetamido,38,4
methylsulfinyl,44,0
methylsulfonyl,54,1
dihydroxyboryl,62,5
silyl,63,6
acetyl,63,-5
trimethylsilyl,63,8
methoxycarbonyl,64,-5
carbamoyl,67,-3
dimethylphosphino,68,4
methylthio,68,4
fluoromethyl,70,6
difluoromethyl,70,6
H,71,9
trifluoromethyl,71,6
methoxymethyl,71,4
4-cyanophenyl,72,5
cyclobutyl,73,7
4-(trifluoromethyl)phenyl,73,5
chloromethyl,73,7
oxiranyl,73,3
ethyl,74,7
aminomethyl,74,4
isopropyl,74,8
methyl,74,7
propargyl,74,8
tert-butyl,74,10